Lowest calculated barriers found (gas phase, no zero-point energy; reactants and products apart; closed-shell steps only)

From O=C1C=NOCC1(O)F
→ O[C@@]12C=NOC[C@]1(F)O2: activation energy 44.8 ± 0.6 kcal/mol   energy change 23.8 ± 0.6 kcal/mol
→ F.O=C1C=NOCC1=O: activation energy 51.5 ± 0.6 kcal/mol   energy change 17.4 ± 0.6 kcal/mol
→ N=CC(=O)C(O)(F)C=O: activation energy 52.7 ± 2.1 kcal/mol   energy change -21.8 ± 0.7 kcal/mol
→ F.O=c1cnocc1O: activation energy 57.0 ± 0.6 kcal/mol   energy change 1.1 ± 0.6 kcal/mol
→ C#N.O=C1OCC1(O)F: activation energy 58.8 ± 0.6 kcal/mol   energy change -16.4 ± 0.7 kcal/mol
→ OC1=C=NOCC1(O)F: activation energy 80.1 ± 0.6 kcal/mol   energy change 53.9 ± 0.7 kcal/mol
→ O.O=c1cnocc1F: activation energy 80.4 ± 0.7 kcal/mol   energy change 12.6 ± 0.7 kcal/mol
→ [O-]C1=C=[NH+]OCC1(O)F: activation energy 80.6 ± 0.6 kcal/mol   energy change 35.9 ± 0.7 kcal/mol
→ O=C1[C@@H]2NOC[C@@]1(F)O2: activation energy 81.3 ± 0.7 kcal/mol   energy change 28.4 ± 0.6 kcal/mol

---

From [BH3-][S+]=C=NCc1ccc(F)cc1
→ BS/C=N/Cc1ccc(F)cc1: activation energy 12.5 ± 0.8 kcal/mol   energy change -23.1 ± 0.8 kcal/mol
→ [BH3-]/[S+]=C\N=C\c1ccc(F)cc1: activation energy 65.7 ± 0.8 kcal/mol   energy change 0.9 ± 0.9 kcal/mol

---

From C#C/N=C/C(C)(F)CC
→ C=C=N[C@@H]1C[C@]1(F)CC: activation energy 72.2 ± 0.7 kcal/mol   energy change 0.2 ± 0.6 kcal/mol
→ C#CN=C=C(C)CC.F: activation energy 73.4 ± 0.6 kcal/mol   energy change 25.1 ± 0.7 kcal/mol
→ CCC(C)(F)/C=[N+]1[C-]=C/1: activation energy 74.2 ± 0.6 kcal/mol   energy change 48.5 ± 0.7 kcal/mol

---

From C#CPNOC.C=C(Cl)C1C=N1
→ C=C(Cl)[C@@H]1N[C@@H]1C=C=PNOC: activation energy 22.9 ± 0.9 kcal/mol   energy change -39.0 ± 0.8 kcal/mol
→ CONP=C=CC[C@@H](Cl)[C@@H]1C=N1: activation energy 29.3 ± 0.8 kcal/mol   energy change -29.1 ± 0.8 kcal/mol

---

From C=C1P[C@@](C)(Br)[C@H]1C
→ Br.C=C1P=C(C)C1C: activation energy 45.0 ± 0.6 kcal/mol   energy change 15.9 ± 0.6 kcal/mol
→ C[C@H]1[C@@H]2CP2[C@@]1(C)Br: activation energy 48.6 ± 2.1 kcal/mol   energy change -4.5 ± 0.6 kcal/mol
→ C[C@H]1[C@H]2CP2[C@@]1(C)Br: activation energy 51.8 ± 2.1 kcal/mol   energy change -7.0 ± 0.6 kcal/mol
→ Br.C=C1PC(C)=C1C: activation energy 63.9 ± 2.1 kcal/mol   energy change 15.2 ± 0.6 kcal/mol

---

From CC(C)(C)CC(=O)ONO
→ CC(C)(C)CC(=O)O.N=O: activation energy 17.7 ± 0.7 kcal/mol   energy change -2.8 ± 0.7 kcal/mol

---

From N#CCC(O)C#CF
→ C=C=N.O=CC#CF: activation energy 52.3 ± 0.6 kcal/mol   energy change 41.3 ± 0.6 kcal/mol
→ OC1=C=C(F)N=CC1: activation energy 74.8 ± 0.6 kcal/mol   energy change -1.5 ± 0.6 kcal/mol
→ C#CF.N#CCC=O: activation energy 80.1 ± 0.6 kcal/mol   energy change 17.3 ± 0.6 kcal/mol
→ N=C1CC(C#CF)O1: activation energy 80.6 ± 0.6 kcal/mol   energy change 13.2 ± 0.6 kcal/mol
→ N#CCC1O/C1=C/F: activation energy 81.3 ± 0.6 kcal/mol   energy change -4.6 ± 0.6 kcal/mol
→ C=C=NC1=C(F)C1O: activation energy 82.2 ± 0.6 kcal/mol   energy change 34.4 ± 0.6 kcal/mol
→ C#C/N=C(F)\C=C\O: activation energy 85.8 ± 2.1 kcal/mol   energy change -7.6 ± 0.6 kcal/mol

---

From C=C(N)S/C(C)=C\[BH-]=[NH2+]
→ C=C=N.CC(=S)CBN: activation energy 46.9 ± 0.7 kcal/mol   energy change 26.5 ± 0.6 kcal/mol
→ C=C1S[C@@](C)(N)[C@H]1BN: activation energy 51.6 ± 0.6 kcal/mol   energy change -2.6 ± 0.6 kcal/mol
→ C=C=CBN.CC(N)=S: activation energy 55.7 ± 0.6 kcal/mol   energy change 18.2 ± 0.6 kcal/mol
→ CC(=N)S/C(C)=C\[BH-]=[NH2+]: activation energy 59.8 ± 0.6 kcal/mol   energy change -6.4 ± 0.6 kcal/mol
→ C/C(S)=C/[BH-]=[NH2+].C=C=N: activation energy 67.8 ± 0.6 kcal/mol   energy change 27.3 ± 0.6 kcal/mol
→ C=C(N)S.C=C=CBN: activation energy 75.7 ± 0.6 kcal/mol   energy change 34.9 ± 0.6 kcal/mol